Loss of hydrogen bromide, calculated (gas phase, electronic energies; relative to the pair in contact; closed-shell steps only; ±0.6 kcal/mol)

(barrier; kcal/mol)
N=CCc1cccs1.[Br-] → Br.C#N.[CH2-]c1cccs1: 66.9
CC(=N)NC(C)=O.[Br-] → Br.CC#N.CC(=N)[O-]: 60.8
C#CCC(C)=N.[Br-] → Br.CC#N.[CH-]=C=C: 62.1
CC(=N)OC(F)(F)F.[Br-] → Br.CC#N.[O-]C(F)(F)F: 20.4
COC(=O)C(C)=N.[Br-] → Br.CC#N.CO[C-]=O: 67.7
N#CCC=N.[Br-] → Br.C#N.[CH2-]C#N: 53.3